Loss of hydrogen sulfide, calculated (gas phase, no zero-point energy; products apart; closed-shell steps only; from a machine-learned potential, ±0.6 kcal/mol)

barrier, reaction energy in kcal/mol
- NCCC(S)NSCS → NCC/C=N/SCS.S: 45.4, 14.3
- CC(S)C1CSC1 → C=CC1CSC1.S: 67.8, 23.4
- NCC/C(=C/O)CS → C=C(C=O)CCN.S: 35.7, 9.5
- CCC(F)(S)C(C)C → C/C=C(\F)C(C)C.S: 66.8, 19.9
- C/C=C(\CS)C(C)CCl → C=CC(=C)C(C)CCl.S: 54.7, 19.2
- C/C=C(/CC)SS → C=CC(=S)CC.S: 53.4, 21.3
- C#CCC1(S)CCCC1 → C#CCC1=CCCC1.S: 70.3, 19.4
- SCC1=C(Cl)COB1 → C=C1BOC=C1Cl.S: 73.5, 24.4
- CCC(F)(S)C(C)C → CCC(F)=C(C)C.S: 68.6, 19.6
- C[C@@H](S)O[C@@H](N)Br → C=COC(N)Br.S: 63.5, 22.4
- C#CCC1(S)CCCC1 → C#CC=C1CCCC1.S: 64.2, 16.9
- NC1(S)OCC=C1O → N=C1OCC=C1O.S: 34.0, 9.4